Easiest reactions found, calculated (electronic energies, gas phase; relative to separate molecules; closed-shell steps only; ±0.8 kcal/mol)

{"reactant": "C=C(C)CPC.N[C@H]1[C@H]2CCN12", "reactions_kcal_mol": [{"product": "CPC[C@@H](C)CN[C@H]1[C@H]2CCN12", "barrier": 61.2, "reaction_energy": -15.8, "type": "addition"}]}